Calculated relative energies of isomers, kJ/mol (electronic energies, gas phase; best shapes found)

isomer,energy
C=C/C=C\CCC=C,0
C=CC/C=C\C1CC1,43 ± 1
C(=C/C1CC1)/C1CC1,54 ± 1

isomer,energy
N/C=C\C=C\C(F)(F)F,0
N=C/C=C\CC(F)(F)F,6 ± 3
N=CC/C=C/C(F)(F)F,20 ± 3
N=C[C@H]1C[C@@H]1C(F)(F)F,26 ± 3
N[C@H]1C=C[C@H]1C(F)(F)F,66 ± 3

isomer,energy
CC1(C(O)=C=S)OCC1=N,0
C=C(NSC#CO)C(C)=O,8 ± 3
CC1OC/C1=N\SC#CO,115 ± 3
CC1=C(NSC#CO)CO1,147 ± 3

isomer,energy
C=C(CO)OC=O,0
O=C1COCOC1,19 ± 1
O=CC1COCO1,35 ± 1
OCC1=COCO1,70 ± 1
C1OCC2(CO2)O1,100 ± 1

isomer,energy
CC(=O)/C=C(\NC(C)=O)C1CC1,0
CC(=O)/N=C(/C=C\CO)C1CC1,123 ± 4
CC(=O)N/C(=C\C1CO1)C1CC1,153 ± 4

isomer,energy
C[C@H]1OCC[C@@H](C)O1,0
C=C[C@@H](C)O[C@@H](C)O,60 ± 1
C/C=C/COC(C)O,60 ± 1
C=CCCOC(C)O,68 ± 1
C=COCCC(C)O,81 ± 1
C=COC(C)CCO,86 ± 1

isomer,energy
NC(=O)/C(=C\Br)C1CC1,0
N=C(O)/C(=C\Br)C1CC1,48 ± 3
O=C1NC1(CBr)C1CC1,116 ± 3

isomer,energy
C/C=C/C=C\P(C)C,0
CP(C)/C=C\C1CC1,45 ± 2
CCC=C=CP(C)C,56 ± 2

isomer,energy
C/C=C/C(C)=C\C1CC1,0
C=C(C)/C(C)=C\C1CC1,11 ± 2
CC/C=C/C(C)=C1CC1,42 ± 2
CC/C=C(\C)C=C1CC1,49 ± 2
C/C(=C/C1CC1)C1CC1,49 ± 2

isomer,energy
C=C1CC(=O)CC1=C,0
C=C1C=COC(C)=C1,3 ± 1
C#CC(=C)CC(C)=O,120 ± 1
C#CC(=C)CC(=C)O,167 ± 1
C=C=C=COC(=C)C,242 ± 1
CC12C=C=C(CO1)C2,377 ± 1